Isomers by computed energy, eV (gas phase, electronic energies; best shapes found; machine-learned potential, ±0.03 eV)

| isomer | energy |
|---|---|
| COc1ccc(CO[SiH3])cc1 | 0.00 |
| [SiH3]OC[C@@H]1C=C[C@]2(C=C1)CO2 | 1.53 |
| COC1=CCC2=CC1[SiH2]OC2 | 2.10 |

---

| isomer | energy |
|---|---|
| C[C@H]1CO[Si@@H](c2ccco2)O1 | 0.00 |
| CC(=O)CO[SiH2]c1ccco1 | 1.61 |
| OC/C=C/O[SiH2]c1ccco1 | 2.25 |
| c1coc([SiH2]OCC2CO2)c1 | 2.79 |
| [CH2-]/[O+]=C\CO[SiH2]c1ccco1 | 4.66 |